[R]CO with hydrogen cyanide (addition): computed barriers for 5 substituents R (electronic energies, gas phase; relative to separate molecules; closed-shell steps only; lowest routes found; ±0.02 eV)

R = ethyl: C#N.CCCO → CCC(O)C=N

| R | barrier (eV) | reaction energy (eV) |
|---|---|---|
| carboxy | 3.88 | -0.33 |
| hydroxymethyl | 4.04 | -0.58 |
| ethyl | 4.07 | -0.60 |
| methoxymethyl | 4.10 | -0.52 |
| difluoromethyl | 4.14 | -0.50 |